[R]C1CC(=O)OC1=O ([1,3] hydrogen shift): computed barriers against R (electronic energies, gas phase; closed-shell steps only; lowest routes found; from a machine-learned potential)

R = carboxymethyl: O=C(O)CC1CC(=O)OC1=O → O=C(O)CC1=C(O)OC(=O)C1

barrier, kcal/mol
CS(=O)(=O)C1CC(=O)OC1=O → CS(=O)(=O)C1=C(O)OC(=O)C1: 62.0 ± 0.8
O=CC1CC(=O)OC1=O → O=CC1=C(O)OC(=O)C1: 71.4 ± 0.4
CC(=O)C1CC(=O)OC1=O → CC(=O)C1=C(O)OC(=O)C1: 74.2 ± 0.4
N#CC1CC(=O)OC1=O → N#CC1=C(O)OC(=O)C1: 74.3 ± 0.6
COC(=O)C1CC(=O)OC1=O → COC(=O)C1=C(O)OC(=O)C1: 74.6 ± 0.5
C[Si](C)(C)C1CC(=O)OC1=O → C[Si](C)(C)C1=C(O)OC(=O)C1: 74.8 ± 0.8
C#CC1CC(=O)OC1=O → C#CC1=C(O)OC(=O)C1: 76.7 ± 0.4
O=C1CC(C(F)(F)F)C(=O)O1 → O=C1CC(C(F)(F)F)=C(O)O1: 77.8 ± 0.8
O=C1CC(B(O)O)C(=O)O1 → O=C1CC(B(O)O)=C(O)O1: 78.0 ± 0.7
NC(=O)C1CC(=O)OC1=O → NC(=O)C1=C(O)OC(=O)C1: 78.0 ± 0.7
O=C1CC(CF)C(=O)O1 → O=C1CC(CF)=C(O)O1: 78.7 ± 0.6
CSC1CC(=O)OC1=O → CSC1=C(O)OC(=O)C1: 78.8 ± 0.6
O=C1C[C@@H]([C@H]2CO2)C(=O)O1 → O=C1CC(C2CO2)=C(O)O1: 79.5 ± 0.4
CP(C)C1CC(=O)OC1=O → CP(C)C1=C(O)OC(=O)C1: 79.8 ± 0.7
C=CC1CC(=O)OC1=O → C=CC1=C(O)OC(=O)C1: 79.9 ± 0.4
O=C1CC(c2ccc(F)cc2)C(=O)O1 → O=C1CC(c2ccc(F)cc2)=C(O)O1: 80.0 ± 1.0
O=C1CCC(=O)O1 → O=C1CC=C(O)O1: 80.5 ± 0.3
O=C1CC(Br)C(=O)O1 → O=C1CC(Br)=C(O)O1: 80.7 ± 0.6
O=C1CC(c2ccc(C(F)(F)F)cc2)C(=O)O1 → O=C1CC(c2ccc(C(F)(F)F)cc2)=C(O)O1: 80.7 ± 1.2
COCC1CC(=O)OC1=O → COCC1=C(O)OC(=O)C1: 80.8 ± 0.4
O=C1CC(C(F)F)C(=O)O1 → O=C1CC(C(F)F)=C(O)O1: 80.9 ± 0.7
N#CCC1CC(=O)OC1=O → N#CCC1=C(O)OC(=O)C1: 81.3 ± 0.7
O=C1CC(CO)C(=O)O1 → O=C1CC(CO)=C(O)O1: 81.5 ± 0.4
O=C1CC(C2CC2)C(=O)O1 → O=C1CC(C2CC2)=C(O)O1: 81.7 ± 0.4
O=C1CC(Cl)C(=O)O1 → O=C1CC(Cl)=C(O)O1: 81.8 ± 0.6
O=C(O)CC1CC(=O)OC1=O → O=C(O)CC1=C(O)OC(=O)C1: 82.4 ± 0.4
NCC1CC(=O)OC1=O → NCC1=C(O)OC(=O)C1: 82.8 ± 0.6
O=C1CC(OC(F)(F)F)C(=O)O1 → O=C1CC(OC(F)(F)F)=C(O)O1: 83.0 ± 0.8
C#CCC1CC(=O)OC1=O → C#CCC1=C(O)OC(=O)C1: 83.8 ± 0.4
CN(C)C1CC(=O)OC1=O → CN(C)C1=C(O)OC(=O)C1: 85.2 ± 0.7
O=C1CC(F)C(=O)O1 → O=C1CC(F)=C(O)O1: 88.1 ± 0.6